Calculated reaction energies (electronic energies, gas phase; products apart; ±3 kJ/mol)

Reactions of N=C(NCO)C1CC=NC1

| product | reaction energy (kJ/mol) | kind |
|---|---|---|
| C=O.N=C(N)C1CC=NC1 | +92 | loss of formaldehyde |
| N/C(=N/CO)C1CC=NC1 | +26 | [1,3] hydrogen shift |
| C=NC(=N)C1CC=NC1.O | +94 | loss of water |
| N=C1[C@H]2CN[C@H](C2)N1CO | -5 |  |
| C=CCN=C.N#CNCO | +206 |  |